Calculated reaction energies (electronic energies, gas phase; products apart; ±0.014 eV)

{"reactant": "CC[C@H]1C[C@](C)(O)O1", "reactions_ev": [{"product": "CCC(O)CC(C)=O", "reaction_energy": -0.62}, {"product": "C=CCC.CC(=O)O", "reaction_energy": -0.25, "type": "retro-[2+2] cycloaddition"}, {"product": "C=C(C)O.CCC=O", "reaction_energy": 0.54, "type": "retro-[2+2] cycloaddition"}]}